Easiest reactions found, calculated (gas phase, no zero-point energy; reactants and products apart; closed-shell steps only)

Reactant: CC1(N)C(F)=C1C(N)=O
Product: C/C(N)=C(/[C]F)C(N)=O
Barrier: 16.8 ± 0.6 kcal/mol
Reaction energy: -6.5 ± 0.6 kcal/mol

Reactant: CC1(N)C(F)=C1C(N)=O
Product: CC1(N)C(F)=C1C(=N)O
Barrier: 47.3 ± 0.6 kcal/mol
Reaction energy: 11.9 ± 0.6 kcal/mol

Reactant: O=[N+]([O-])[SiH2]Cl.[SiH4]
Product: O=[N+]([O-])[SiH3].[SiH3]Cl
Barrier: 36.3 ± 0.5 kcal/mol
Reaction energy: 0.7 ± 0.4 kcal/mol

Reactant: O=[N+]([O-])[SiH2]Cl.[SiH4]
Product: ON(O[SiH3])[SiH2]Cl
Barrier: 39.2 ± 0.5 kcal/mol
Reaction energy: -33.1 ± 0.4 kcal/mol

Reactant: CN(C)C.[SiH3][SiH2]Cl
Product: C.CN(C)[SiH]([SiH3])Cl
Barrier: 67.1 ± 0.5 kcal/mol
Reaction energy: -32.0 ± 0.5 kcal/mol

Reactant: CN(C)C.[SiH3][SiH2]Cl
Product: CN(C)C[SiH2][SiH2]Cl.[H][H]
Barrier: 69.8 ± 0.5 kcal/mol
Reaction energy: 6.6 ± 0.5 kcal/mol

Reactant: CN(C)C.[SiH3][SiH2]Cl
Product: C.CN(C)[SiH2][SiH2]Cl
Barrier: 75.0 ± 0.5 kcal/mol
Reaction energy: -25.4 ± 0.5 kcal/mol

Reactant: CN(C)C.[SiH3][SiH2]Cl
Product: CN(C)[SiH3].C[SiH2]Cl
Barrier: 76.2 ± 0.5 kcal/mol
Reaction energy: -26.5 ± 0.5 kcal/mol

Reactant: CN(C)C.[SiH3][SiH2]Cl
Product: CN(C)[SiH2]Cl.C[SiH3]
Barrier: 76.5 ± 0.6 kcal/mol
Reaction energy: -30.8 ± 0.5 kcal/mol

Reactant: CC1=C(N(C)O)C1
Product: CC1C/C1=[N+](\C)[O-]
Barrier: 37.7 ± 0.5 kcal/mol
Reaction energy: -12.2 ± 0.5 kcal/mol

Reactant: CCC(CC)(CC)/N=C(/C)N
Product: C=C(N)NC(CC)(CC)CC
Barrier: 63.9 ± 0.8 kcal/mol
Reaction energy: 11.6 ± 0.8 kcal/mol

Reactant: CCC(CC)(CC)/N=C(/C)N
Product: CC.CCC(CC)=NC(C)=N
Barrier: 65.5 ± 0.8 kcal/mol
Reaction energy: 15.4 ± 0.8 kcal/mol

Reactant: CCC(CC)(CC)/N=C(/C)N
Product: C=C.CCC(CC)=NC(C)N
Barrier: 70.0 ± 0.8 kcal/mol
Reaction energy: 32.0 ± 0.8 kcal/mol

Reactant: CCC(CC)(CC)/N=C(/C)N
Product: C.CCC(CC)(CC)N=C=N
Barrier: 96.3 ± 0.8 kcal/mol
Reaction energy: 14.6 ± 0.8 kcal/mol

Reactant: CCC(CC)(CC)/N=C(/C)N
Product: C.CCC/C(CC)=N\C(C)=N
Barrier: 106.7 ± 0.8 kcal/mol
Reaction energy: 13.0 ± 0.8 kcal/mol

Reactant: C=[N+](C)[O-].Nc1ccc([SiH2]Cl)cc1
Product: CN1C[C@H]2C=C(N)C=C[C@@]2([SiH2]Cl)O1
Barrier: 21.9 ± 0.9 kcal/mol
Reaction energy: 6.5 ± 1.0 kcal/mol

Reactant: C=[N+](C)[O-].Nc1ccc([SiH2]Cl)cc1
Product: CN1C[C@]2([SiH2]Cl)C=CC(N)=C[C@@H]2O1
Barrier: 27.0 ± 0.9 kcal/mol
Reaction energy: 2.9 ± 1.0 kcal/mol

Reactant: BO.[SiH3]Cl
Product: [BH3-][OH+][SiH2]Cl
Barrier: 10.8 ± 0.3 kcal/mol
Reaction energy: -1.3 ± 0.3 kcal/mol

Reactant: BO.[SiH3]Cl
Product: BO[SiH3].Cl
Barrier: 23.2 ± 0.3 kcal/mol
Reaction energy: 6.0 ± 0.3 kcal/mol

Reactant: BO.[SiH3]Cl
Product: OBCl.[SiH4]
Barrier: 28.6 ± 0.3 kcal/mol
Reaction energy: -1.6 ± 0.3 kcal/mol

Reactant: BO.[SiH3]Cl
Product: OB[SiH2]Cl.[H][H]
Barrier: 33.5 ± 0.3 kcal/mol
Reaction energy: 9.7 ± 0.3 kcal/mol

Reactant: BO.[SiH3]Cl
Product: BO[SiH2]Cl.[H][H]
Barrier: 39.7 ± 0.3 kcal/mol
Reaction energy: -18.8 ± 0.3 kcal/mol

Reactant: C[C@H]1CN(C)[C@]1(C)C#CF
Product: C=NCC(C)C(C)=C=CF
Barrier: 27.9 ± 0.7 kcal/mol
Reaction energy: -23.4 ± 0.7 kcal/mol

Reactant: C[C@H]1CN(C)[C@]1(C)C#CF
Product: C/N=C(/C)C#CF.C=CC
Barrier: 64.9 ± 2.1 kcal/mol
Reaction energy: 10.8 ± 0.7 kcal/mol